Computed barriers and reaction energies (electronic energies, gas phase; reactants and products apart; closed-shell steps only; machine-learned potential)

COC([CH:3](C)[NH:2][CH3:1])=[NH:4]>>CO/C(=[CH:3]/C)[NH2:4].[CH2:1]=[NH:2]
broken C1–H5, N2–C3; formed N4–H5
barrier 268 ± 2 kJ/mol, ΔE = 127 ± 2 kJ/mol

CNC(C)[C:1](=[NH:2])[O:3]C>>CNC(C)[C:1]#[N:2].C[OH:3]
broken C1–O3, N2–H4; formed O3–H4
barrier 276 ± 2 kJ/mol, ΔE = 61 ± 2 kJ/mol

COC(=N)[CH:2]([NH:1]C)[CH3:3]>>COC(=N)[CH:2]=[CH2:3].C[NH2:1]
broken N1–C2, C3–H4; formed N1–H4
barrier 293 ± 2 kJ/mol, ΔE = 89 ± 2 kJ/mol

* * *

CCCC([SH:1])=[C:2]=C(C)CS>>CCCC(=[S:1])/[CH:2]=C(\C)CS
broken S1–H3; formed C2–H3
barrier 178 ± 3 kJ/mol, ΔE = -65 ± 3 kJ/mol

CC[CH2:1][C:2](=C=C(C)CS)[SH:3]>>CC(=C=[C:2]=[S:3])CS.CC[CH3:1]
broken C1–C2, S3–H4; formed C1–H4
barrier 320 ± 3 kJ/mol, ΔE = 81 ± 3 kJ/mol

* * *

O1SC1O[C:4]#[N:3].[nH]1osc([OH:1])[n:2]s1>>[nH]1osc(=[O:1])[n:2]([C:4](OC2OS2)=[NH:3])s1
broken O1–H5; formed N2–C4, H5–N3
barrier 63 ± 4 kJ/mol, ΔE = -112 ± 4 kJ/mol

O1SC1O[C:3]#[N:2].n1s[nH]osc1[OH:1]>>n1s[nH]osc1[O:1][C:3](OC1OS1)=[NH:2]
broken O1–H4; formed O1–C3, H4–N2
barrier 201 ± 4 kJ/mol, ΔE = -70 ± 4 kJ/mol

* * *

CC[C@H:1]([C@]1(N)[C@@H](F)N1C)[CH:2]=O>>CC[CH2:1][C@]1(N)[C@@H](F)N1C.[O+]#[C-:2]
broken C1–C2, C2–H3; formed C1–H3
barrier 342 ± 3 kJ/mol, ΔE = -2 ± 3 kJ/mol

* * *

CC[C@:1]12[S:2][C@H:3]1OC[P:4]2C>>CC[C:1]1=[CH:3]OC[P:4](C)[S:2]1
broken C1–P4, S2–C3; formed S2–P4
barrier 218 ± 9 kJ/mol, ΔE = -32 ± 3 kJ/mol

CC[C@@:1]12P(C)CO[C@@H:3]1[S:2]2>>CC[C:1]1=[C:3]([SH:2])OCP1C
broken C1–S2, C3–H4; formed S2–H4
barrier 248 ± 9 kJ/mol, ΔE = 6 ± 3 kJ/mol

CP1CO[C@H]2[C@:2]1([CH2:1]C)[S:3]2>>CP1COC([SH:3])/[C:2]1=[CH:1]/C
broken C1–H4, C2–S3; formed S3–H4
barrier 250 ± 3 kJ/mol, ΔE = 27 ± 3 kJ/mol

CP1CO[C@H]2[C@:2]1([CH2:1]C)[S:3]2>>CP1COC([SH:3])/[C:2]1=[CH:1]\C
broken C1–H4, C2–S3; formed S3–H4
barrier 254 ± 3 kJ/mol, ΔE = 23 ± 3 kJ/mol

CC[C@:1]12[C@H](OC[P:3]1[CH3:4])[S:2]2>>CC[C@@:1]1([CH3:4])[C@@H]2OC[P:3]1[S:2]2
broken C1–S2, P3–C4; formed C1–C4, S2–P3
barrier 282 ± 3 kJ/mol, ΔE = -16 ± 3 kJ/mol

CC[C@]12[S:1][C@H:2]1OC[P:3]2[CH3:4]>>CC[C@@]12[S:1][P:3]1CO[C@H:2]2[CH3:4]
broken S1–C2, P3–C4; formed S1–P3, C2–C4
barrier 322 ± 3 kJ/mol, ΔE = -50 ± 3 kJ/mol

* * *

CC[C:1]#C[CH2:2][O:3][CH2:4]C>>CC[CH:1]=C=[CH2:2].C[CH:4]=[O:3]
broken C2–O3, C4–H5; formed C1–H5
barrier 200 ± 2 kJ/mol, ΔE = 16 ± 1 kJ/mol

CCC#CC[O:1][CH2:2][CH3:3]>>CCC#CC[OH:1].[CH2:2]=[CH2:3]
broken O1–C2, C3–H4; formed O1–H4
barrier 306 ± 1 kJ/mol, ΔE = 79 ± 1 kJ/mol

* * *

CNC(=O)C(C)(C)C(=[O:1])[SH:2]>>CNC(=O)C(C)(C)C([OH:1])=[S:2]
broken S2–H3; formed O1–H3
barrier 142 ± 3 kJ/mol, ΔE = 14 ± 3 kJ/mol

CNC(=O)[C:1](C)(C)[C:2](=O)[SH:3]>>CNC(=O)[CH:1](C)C.O=[C:2]=[S:3]
broken C1–C2, S3–H4; formed C1–H4
barrier 311 ± 3 kJ/mol, ΔE = -24 ± 3 kJ/mol

C[NH:1][C:2](=O)[C:3](C)(C)C(=O)S>>C[CH:3](C)C(=O)S.C[N:1]=[C:2]=O
broken N1–H4, C2–C3; formed C3–H4
barrier 361 ± 3 kJ/mol, ΔE = 78 ± 3 kJ/mol

* * *

CC[N:1]([OH:2])[CH:3]1C[SiH2]C[PH:4]1>>CC/[N:1]=[CH:3]/C[SiH2]C[PH:4][OH:2]
broken N1–O2, C3–P4; formed O2–P4
barrier 228 ± 3 kJ/mol, ΔE = -175 ± 3 kJ/mol

CC[N:1]([OH:2])[CH:3]1C[SiH2]C[PH:4]1>>CC[N:1]1[CH:3]([OH:2])C[SiH2]C[PH:4]1
broken N1–O2, C3–P4; formed N1–P4, O2–C3
barrier 246 ± 3 kJ/mol, ΔE = -163 ± 3 kJ/mol

C[CH2:1][N:2](C1C[SiH2]CP1)[OH:3]>>C1[SiH2]CC([N:2]=[O:3])P1.C[CH3:1]
broken C1–N2, O3–H4; formed C1–H4
barrier 456 ± 3 kJ/mol, ΔE = 89 ± 3 kJ/mol

* * *

CC1=C2C(O)C[N:2]2[NH:1]1>>CC(C1=[N:2]CC1O)=[NH:1]
broken N1–N2
barrier 54 ± 2 kJ/mol, ΔE = -241 ± 2 kJ/mol

CC1=[C:2]2[N:1](N1)[CH2:4][CH:3]2O>>CC(N[N:1]=[CH2:4])=[C:2]=[CH:3]O
broken N1–C2, C3–C4
barrier 167 ± 2 kJ/mol, ΔE = -101 ± 2 kJ/mol

CC1=[C:1]2N(C[CH:2]2[OH:3])N1>>CC1=[CH:1]N(C[CH:2]=[O:3])N1
broken C1–C2, O3–H4; formed C1–H4
barrier 236 ± 2 kJ/mol, ΔE = -112 ± 2 kJ/mol

* * *

O=C(Br)[C@:1]12[O:2][C@@H:3]1[S:4]2>>O=C(Br)[C:1]([CH:3]=[O:2])=[S:4]
broken C1–O2, C3–S4
barrier 20 ± 2 kJ/mol, ΔE = -199 ± 2 kJ/mol

O=C(Br)[C@:1]12[O:2][C@@H:3]1[S:4]2>>O=C(Br)[C:1](=[O:2])[CH:3]=[S:4]
broken C1–S4, O2–C3
barrier 24 ± 2 kJ/mol, ΔE = -196 ± 2 kJ/mol

* * *

F[C@:1]12N[C@H](C[BH:2]1)[C@@H:3]2Cl>>F[C:1]1=[NH+]C2C[BH-:2]1[CH:3]2Cl
broken C1–C3; formed B2–C3
barrier 77 ± 2 kJ/mol, ΔE = -15 ± 3 kJ/mol

F[C@@:1]12[C@@H](Cl)[C@@H](C[BH:2]1)[NH:3]2>>F[C:1]1=[N:3][C@H](C[BH2:2])[C@@H]1Cl
broken C1–B2, N3–H4; formed B2–H4
barrier 198 ± 2 kJ/mol, ΔE = 30 ± 2 kJ/mol

F[C@@:1]12BC[C@@H:2]([NH:3]1)[C@@H:4]2Cl>>F/[C:1](BC[CH:2]=[NH:3])=[CH:4]\Cl
broken C1–N3, C2–C4
barrier 228 ± 9 kJ/mol, ΔE = -25 ± 2 kJ/mol

* * *

C#CCC(C(=C)C[OH:3])[CH:1]=[CH2:2]>>C#CC[C@H]1C(=C)C[O:3][C@H:1]1[CH3:2]
broken O3–H4; formed C1–O3, C2–H4
barrier 230 ± 2 kJ/mol, ΔE = -53 ± 2 kJ/mol

C=C(CO)[CH:3]([CH2:2]C#[CH:1])[CH:4]=C>>C(=[CH2:1])=[CH2:2].C=C(CO)[CH:3]=[C:4]=C
broken C2–C3, C4–H5; formed C1–H5
barrier 293 ± 2 kJ/mol, ΔE = 129 ± 2 kJ/mol

C=CC([CH2:2]C#[CH:1])[C:3](CO)=[CH2:4]>>C=C[C@H]1[CH:2]=C=[CH:1][C@@:3]1(CO)[CH3:4]
broken C2–H5; formed C1–C3, C4–H5
barrier 336 ± 9 kJ/mol, ΔE = 130 ± 9 kJ/mol